Easiest reactions found, calculated (gas phase, electronic energies; products apart; closed-shell steps only; machine-learned potential)

**CSC(C)(CN)C(C)C**
→ C=C(CN)C(C)C.CS: reaction energy 21.7 ± 0.6 kcal/mol, activation energy 67.5 ± 0.7 kcal/mol
→ C=S.CC(C)C(C)CN: reaction energy 26.3 ± 0.6 kcal/mol, activation energy 71.6 ± 2.1 kcal/mol
→ C=N.CSC(C)C(C)C: reaction energy 21.2 ± 0.6 kcal/mol, activation energy 98.8 ± 0.6 kcal/mol